Calculated reaction path (gas phase, electronic energies; from a machine-learned potential, ±0.6 kcal/mol)

C/C(Br)=C/N=C1/CS1 → C=S.[C-]#[N+]/C=C(/C)Br (retro-[2+1] cycloaddition)

Start (Å)
C 1.843 0.569 -2.115
C 1.074 -0.334 -1.213
Br 1.343 -2.176 -1.508
C 0.241 0.090 -0.258
N -0.472 -0.770 0.574
C -1.246 -0.255 1.421
C -2.185 -0.541 2.481
S -1.871 1.252 2.056
H 1.574 0.390 -3.156
H 2.913 0.389 -2.016
H 1.634 1.608 -1.869
H 0.115 1.163 -0.125
H -3.170 -0.900 2.219
H -1.801 -0.848 3.444

Saddle point (Å), 38.2 kcal/mol above the start
C 1.830 0.485 -2.099
C 1.101 -0.480 -1.231
Br 1.425 -2.300 -1.569
C 0.258 -0.113 -0.265
N -0.433 -0.986 0.548
C -1.210 -1.119 1.425
C -2.227 0.071 2.496
S -1.783 1.592 1.948
H 1.568 0.325 -3.144
H 2.905 0.343 -2.001
H 1.576 1.506 -1.820
H 0.039 0.930 -0.036
H -3.198 -0.333 2.231
H -1.860 -0.282 3.452

Product (Å), +24.8 kcal/mol from the start
C 1.762 0.311 -2.032
C 1.050 -0.675 -1.174
Br 1.388 -2.484 -1.549
C 0.215 -0.333 -0.189
N -0.444 -1.240 0.604
C -1.038 -1.961 1.315
C -2.235 0.811 2.466
S -1.723 2.204 1.837
H 1.495 0.165 -3.077
H 2.839 0.181 -1.943
H 1.501 1.326 -1.736
H 0.015 0.706 0.035
H -3.092 0.281 2.063
H -1.742 0.349 3.315

Bond lengths, start to saddle to product (Å; atoms in order): C6–C7 1.44, 1.90, 3.23; C6–S8 1.75, 2.82, 4.25


CC(Cl)(C=O)C(Br)=C=O → C[C@]1(Cl)[C@H]2OC(=O)[C@]21Br

Start (Å)
C 0.983 -0.533 -1.089
C 0.366 -0.023 0.203
Cl 1.733 0.333 1.360
C -0.379 -1.143 0.907
O -1.533 -1.059 1.237
C -0.503 1.161 0.029
Br 0.154 2.681 -0.879
C -1.719 1.324 0.530
O -2.782 1.605 0.889
H 1.621 0.232 -1.521
H 1.582 -1.419 -0.893
H 0.189 -0.776 -1.795
H 0.227 -2.041 1.101

Saddle point (Å), 29.1 kcal/mol above the start
C 1.359 -0.485 -0.898
C 0.441 -0.059 0.222
Cl 1.486 0.317 1.701
C -0.662 -0.979 0.528
O -1.539 -0.561 1.384
C -0.577 0.947 -0.114
Br -0.278 2.414 -1.218
C -1.666 0.922 0.800
O -2.611 1.541 1.104
H 1.997 0.348 -1.180
H 1.987 -1.310 -0.574
H 0.772 -0.782 -1.769
H -0.770 -1.970 0.095

Product (Å), +9.1 kcal/mol from the start
C 1.549 -0.397 -0.759
C 0.526 -0.096 0.298
Cl 1.227 0.205 1.879
C -0.790 -0.783 0.172
O -1.628 -0.512 1.307
C -0.684 0.698 -0.155
Br -0.781 1.739 -1.710
C -1.634 0.844 1.011
O -2.251 1.704 1.530
H 2.165 0.481 -0.944
H 2.186 -1.212 -0.423
H 1.065 -0.680 -1.693
H -1.012 -1.648 -0.431

Bond lengths, start to saddle to product (Å; atoms in order): C4–C6 2.47, 2.03, 1.52; O5–C8 2.49, 1.60, 1.39


CC/C=C(\CC)C(C)Cl → C=C/C(=C/CC)CC.Cl (loss of hydrogen chloride)

Start (Å)
C 0.471 0.275 2.967
C -0.073 1.162 1.848
C -0.893 0.390 0.863
C -0.611 0.205 -0.433
C 0.613 0.769 -1.114
C 1.919 0.082 -0.714
C -1.566 -0.587 -1.275
C -0.938 -1.760 -2.037
Cl -2.359 0.545 -2.456
H 1.044 0.860 3.685
H -0.342 -0.213 3.503
H 1.117 -0.504 2.565
H -0.699 1.942 2.289
H 0.749 1.670 1.345
H -1.803 -0.056 1.254
H 0.686 1.835 -0.891
H 0.480 0.699 -2.194
H 2.768 0.554 -1.207
H 2.080 0.138 0.362
H 1.916 -0.972 -0.987
H -2.390 -0.929 -0.655
H -1.412 -2.694 -1.744
H -1.053 -1.645 -3.110
H 0.125 -1.842 -1.816

Saddle point (Å), 44.1 kcal/mol above the start
C 0.182 0.613 3.109
C -0.182 1.313 1.797
C -0.868 0.381 0.866
C -0.438 -0.000 -0.366
C 0.799 0.529 -1.032
C 2.058 -0.231 -0.619
C -1.206 -1.022 -0.988
C -0.853 -1.720 -2.175
Cl -2.477 0.687 -2.853
H 0.644 1.315 3.799
H -0.705 0.199 3.589
H 0.880 -0.203 2.931
H -0.864 2.139 2.010
H 0.708 1.737 1.337
H -1.796 -0.054 1.227
H 0.905 1.586 -0.790
H 0.653 0.487 -2.111
H 2.932 0.155 -1.140
H 2.234 -0.139 0.454
H 1.970 -1.294 -0.846
H -2.155 -1.261 -0.525
H -1.345 -2.673 -2.317
H -1.437 -0.931 -2.840
H 0.189 -1.689 -2.468

Product (Å), +9.2 kcal/mol from the start
C 0.127 0.896 3.096
C -0.288 1.411 1.718
C -0.861 0.317 0.877
C -0.374 -0.179 -0.276
C 0.877 0.325 -0.941
C 2.097 -0.529 -0.592
C -1.091 -1.297 -0.893
C -0.764 -1.917 -2.037
Cl -2.234 1.157 -3.336
H 0.499 1.706 3.722
H -0.718 0.435 3.609
H 0.911 0.144 3.006
H -1.042 2.191 1.845
H 0.567 1.875 1.229
H -1.761 -0.146 1.275
H 1.061 1.358 -0.654
H 0.731 0.336 -2.023
H 2.982 -0.181 -1.121
H 2.298 -0.483 0.477
H 1.930 -1.573 -0.853
H -1.971 -1.636 -0.356
H -1.362 -2.736 -2.409
H -1.895 0.092 -2.702
H 0.107 -1.640 -2.614

Bond lengths, start to saddle to product (Å; atoms in order): C7–Cl9 1.82, 2.83, 3.65; C8–H23 1.09, 1.19, 2.40; Cl9–H23 2.63, 1.92, 1.29